Calculated relative energies of isomers, kcal/mol (electronic energies, gas phase; best shapes found)

isomer,energy
CNCC#CC(C)=O,0.0
COC(C)=C=CC=N,5.0 ± 0.6
C=C(C#CCN)OC,13.9 ± 0.6
COC(C)=C=C1CN1,33.1 ± 0.6
C=[NH+][C-]=C=C(C)OC,56.2 ± 0.6

isomer,energy
C/C=C/[C@]1(C(C)C)S[C@@H]1C,0.0
C/C=C/C(=C(C)C)C(C)S,5.3 ± 0.7
C=C(C)/C(=C\CC)C(C)S,6.8 ± 0.7

isomer,energy
O=C(F)S/C(C#CF)=C\O,0.0
O=CC(C#CF)SC(=O)F,0.4 ± 0.7
O=C(F)OCC(=S)C#CF,0.6 ± 0.7
O=C(F)O/C=C(\S)C#CF,2.2 ± 0.7
OC1(F)OC=C(C#CF)S1,5.6 ± 0.7

isomer,energy
CC(=S)/C(N)=C\N=O,0.0
CC1=C(N)C(N=O)S1,10.5 ± 0.6
CC1(N=O)SC=C1N,10.7 ± 0.6
CC1=[S+]C([N-]O)C1=N,35.8 ± 2.1
CC(=C=[NH2+])S/C=N/[O-],49.1 ± 0.6